Lowest calculated barriers found (gas phase, no zero-point energy; products apart; machine-learned potential, ±0.5 kcal/mol)

{"reactant": "C=C=C([SiH3])/C=N\\CC(C)C", "reactions_kcal_mol": [{"product": "C=C/C([SiH3])=C\\N=C/C(C)C", "barrier": 24, "reaction_energy": -15, "type": "[1,5] hydrogen shift"}, {"product": "C=C=C=C/N=C/C(C)C.[SiH4]", "barrier": 60, "reaction_energy": 37}, {"product": "C=C=C([SiH3])CN=C.C=CC", "barrier": 62, "reaction_energy": 28, "type": "loss of propene"}, {"product": "C=C1[SiH2]/C1=C\\NCC(C)C", "barrier": 69, "reaction_energy": 7}, {"product": "C=C1CC(C)CNC=C1[SiH3]", "barrier": 72, "reaction_energy": -33}]}


{"reactant": "NC(=O)C(O)C=O", "reactions_kcal_mol": [{"product": "N=C=O.O/C=C/O", "barrier": 45, "reaction_energy": 32, "type": "loss of isocyanic acid"}, {"product": "N=C(O)C(O)C=O", "barrier": 49, "reaction_energy": 14, "type": "[1,3] hydrogen shift"}, {"product": "N=C=O.O/C=C\\O", "barrier": 50, "reaction_energy": 27, "type": "loss of isocyanic acid"}, {"product": "N/C(O)=C(\\O)C=O", "barrier": 57, "reaction_energy": 9, "type": "[1,3] hydrogen shift"}, {"product": "N.O=CC=O.[C-]#[O+]", "barrier": 63, "reaction_energy": 38}, {"product": "N/C(O)=C/O.[C-]#[O+]", "barrier": 64, "reaction_energy": 29, "type": "loss of carbon monoxide"}, {"product": "N=C1O[C@@H](O)[C@@H]1O", "barrier": 66, "reaction_energy": 30}, {"product": "NC(=O)/C(O)=C\\O", "barrier": 68, "reaction_energy": 2, "type": "[1,3] hydrogen shift"}, {"product": "N=C=O.O=CCO", "barrier": 95, "reaction_energy": 20, "type": "loss of isocyanic acid"}, {"product": "C=O.NC(=O)C=O", "barrier": 110, "reaction_energy": 27, "type": "loss of formaldehyde"}]}